Calculated barriers (electronic energies, gas phase; relative to separate molecules; machine-learned potential, ±0.4 kcal/mol)

Start: NO.N[SiH2]Cl
→ Cl.NO[SiH2]N: barrier 20.9 kcal/mol
→ NO[SiH](N)Cl.[H][H]: barrier 32.4 kcal/mol